Calculated relative energies of isomers, eV (gas phase, no zero-point energy; best shapes found; ±0.02 eV)

C=C1CC(F)=C1S < F[C@]12C[C@H]1CC2=S < C=CCC(F)=C=S < C=CCSC#CF
0.00, 0.24, 0.29, 1.33

C=CC(=O)ON=S < O=NS[C@@]12C[C@@H]1O2 < S=NO[C@]12C[C@@H]1O2
0.00, 2.46, 3.25